Addition, calculated (electronic energies, gas phase; relative to separate molecules; closed-shell steps only; machine-learned potential)

reaction energy in kJ/mol
C=P(C)(C)C.CC(=O)C1CO1 | C/C(OP(C)(C)(C)C)=C1/CO1 | -11 ± 3
C=P(C)(C)C.SC1CO1 | CP(C)(C)(C)C1(S)CO1 | -15 ± 3
CC(=O)C1CO1.Oc1ccccc1 | C[C@@](O)([C@H]1CO1)[C@H]1C=CC=CC1=O | 19 ± 2
CSC(=O)C#N.S=C(Cl)C1C=C1 | CSC(=O)C(=N)C1C=C1C(=S)Cl | -69 ± 4
Cl.c1coc(C2CO2)c1 | Cl[C@@H]1CC=C([C@@H]2CO2)O1 | -10 ± 3
CC(=O)CC1CO1.c1c[nH]cn1 | C[C@@](O)(C[C@H]1CO1)C1N=CC=N1 | 10 ± 4
C=CC1CO1.C=COC | COC(C)C/C=C1\CO1 | -64 ± 2
C#N.CC(=O)C1CO1 | [C-]#[N+][C@@](C)(O)[C@H]1CO1 | 11 ± 2
C=P.Clc1ccc(C2CO2)cc1 | C=P[C@@H]1C=C(Cl)C=C[C@H]1[C@@H]1CO1 | 34 ± 4
C=CCN(C)F.NC(=O)c1nc(=S)oo1 | CC(CN(C)F)OC(=N)c1nc(=S)oo1 | -31 ± 4
C=CC(=C)C.O=C(O)C1CO1 | C/C=C(/C)CC1(C(=O)O)CO1 | -102 ± 2
C=CC(=C)OC.NC(=O)C1CO1 | C=CC(C)(OC)O/C(N)=C1\CO1 | 116 ± 4
CSC1(P)CS1.N#COC(=S)Cl | CSC1(PN[C]OC(=S)Cl)CS1 | -27 ± 4
P.c1ccc(CC2CO2)cc1 | P[C@@H]1CC=CC=C1C[C@H]1CO1 | 40 ± 3
C=CC(=C)OC.N#CC1CO1 | C=C=C(C/N=C/C1CO1)OC | 68 ± 3